Isomers by computed energy, kJ/mol (electronic energies, gas phase; best shapes found)

CO[C@]1(C)CC[C@@](C)(Cl)C1  0
C=C(C)CCC(C)(Cl)OC  61 ± 3
C=C(Cl)CC(C)(CC)OC  90 ± 3

CC1=CCC(C)CC1  0
C[C@H]1CC=CC[C@@H]1C  10 ± 1
CC1=CCCCCC1  26 ± 1
C=C1[C@H](C)CC[C@H]1C  27 ± 1
CC1CC=CCCC1  32 ± 1
C[C@H]1CC[C@@H]2C[C@H]1C2  54 ± 1
C=CCCC(C)C=C  110 ± 1
C=CCC[C@H]1C[C@@H]1C  133 ± 1